Computed barriers and reaction energies (gas phase, no zero-point energy; reactants and products apart; machine-learned potential, ±0.8 kcal/mol)

reactant: FC/[CH:1]=[N:2]/C=S.O=C[CH2:3]C1=[N:4]C1
product: O=C/[CH:3]=C1/C[N:4]1[CH:1](CF)[NH:2]C=S
bonds: broken C3–H5; formed C1–N4, N2–H5
barrier: 20.2 kcal/mol
reaction energy: -32.5 kcal/mol

reactant: C1N=C1C[CH:4]=[O:3].F[CH2:1]/C=[N:2]/C=S
product: F/[CH:1]=C/[N:2](C=S)[CH:4](CC1=NC1)[OH:3]
bonds: broken C1–H5; formed N2–C4, H5–O3
barrier: 22.8 kcal/mol
reaction energy: -22.7 kcal/mol

reactant: FC/[CH:1]=N/C=[S:2].O=C[CH2:3]C1=NC1
product: O=C[C@H:3](C1=NC1)[C@H:1](CF)/N=C\[SH:2]
bonds: broken C3–H4; formed C1–C3, S2–H4
barrier: 34.2 kcal/mol
reaction energy: -22.6 kcal/mol

reactant: FC/C=N/[CH:1]=[S:2].O=CCC1=[N:3][CH2:4]1
product: O=CCC1=[CH:4][N:3]1[S:2][CH2:1]/N=C/CF
bonds: broken C4–H5; formed C1–H5, S2–N3
barrier: 37.5 kcal/mol
reaction energy: +20.9 kcal/mol

reactant: CC(=N)[CH:1](C=O)/N=C\C=[C:2]=O
product: CC(=N)/[C:1](C=O)=N/C=C\[CH:2]=O
bonds: broken C1–H3; formed C2–H3
barrier: 31.6 kcal/mol
reaction energy: +1.0 kcal/mol

reactant: CC(=N)[CH:1](/N=C\C=[C:3]=O)[CH:2]=O
product: CC(=N)/[CH:1]=N/C=C\[C:3](=O)[CH:2]=O
bonds: broken C1–C2; formed C2–C3
barrier: 37.1 kcal/mol
reaction energy: -0.6 kcal/mol

reactant: CC(C(/N=C\C=C=O)[CH:2]=[O:3])=[NH:1]
product: CC1=[N:1][C@H:2]([OH:3])[C@H]1/N=C\C=C=O
bonds: broken N1–H4; formed N1–C2, O3–H4
barrier: 78.9 kcal/mol
reaction energy: +11.7 kcal/mol

reactant: C[C@@H]1C[C@@:1](N)(C=[O:2])[C@@H:3]1[CH3:4]
product: CC(C/[C:1](N)=C/[OH:2])[CH:3]=[CH2:4]
bonds: broken C1–C3, C4–H5; formed O2–H5
barrier: 47.3 kcal/mol
reaction energy: +6.3 kcal/mol

reactant: C[C@@H]1C[C@:1](C=O)([NH2:2])[C@@H:3]1[CH3:4]
product: CC(C/[C:1](=C\[O-])[NH3+:2])[CH:3]=[CH2:4]
bonds: broken C1–C3, C4–H5; formed N2–H5
barrier: 54.5 kcal/mol
reaction energy: +40.8 kcal/mol

reactant: C[C@@H]1C[C@@:1]([NH2:2])([CH:3]=O)[C@@H]1C
product: C[C@@H]1C[C:1](=[NH:2])[C@@H]1C.[H:4][H:5].[O+]#[C-:3]
bonds: broken C1–C3, N2–H4, C3–H5; formed H4–H5
barrier: 74.3 kcal/mol
reaction energy: +30.8 kcal/mol

reactant: C[C@H]1[C@@H](C)[C@@:2](C=O)([NH2:3])[CH2:1]1
product: CC(C(C)[C:2](C=O)=[NH:3])[CH3:1]
bonds: broken C1–C2, N3–H4; formed C1–H4
barrier: 90.8 kcal/mol
reaction energy: -7.0 kcal/mol